Calculated reactions (electronic energies, gas phase; relative to separate molecules; closed-shell steps only)

C=N[C@@H]1[C@H]2C[C@H]21
→ C/N=C\C1C=C1: barrier 51.0 ± 0.5 kcal/mol


CCOCN=O
→ C=NO.CC=O: barrier 43.4 ± 0.4 kcal/mol  (loss of acetaldehyde)
→ CCO/C=N/O: barrier 59.7 ± 0.4 kcal/mol  ([1,3] hydrogen shift)


NC1(F)CCCC1
→ F.NC1=CCCC1: barrier 41.0 ± 0.5 kcal/mol  (loss of hydrogen fluoride)
→ F.N=C1CCCC1: barrier 42.2 ± 0.5 kcal/mol  (loss of hydrogen fluoride)
→ FC1=CCCC1.N: barrier 79.8 ± 0.5 kcal/mol  (loss of ammonia)
→ CCCCC(=N)F: barrier 97.3 ± 0.5 kcal/mol


N.O=C1C=C(c2ccncc2)C(=O)O1
→ NC(=O)/C=C(\C(=O)O)c1ccncc1: barrier 27.1 ± 1.0 kcal/mol


CCC1=CC(=O)OC1=O.CS
→ CCC1=CC(=O)OC1(O)SC: barrier 37.2 ± 0.8 kcal/mol  (addition)
→ CCC1(SC)CC(=O)OC1=O: barrier 44.8 ± 0.8 kcal/mol  (addition)
→ CCC1=CC(=O)[O+]=C1O.C[S-]: barrier 49.0 ± 2.2 kcal/mol  (hydrogen transfer between molecules)
→ CC[C@H]1C(=O)OC(=O)[C@@H]1SC: barrier 50.4 ± 0.8 kcal/mol  (addition)


O=C1C=CC(=O)O1.O=CO
→ O=COC1CC(=O)OC1=O: barrier 35.6 ± 0.4 kcal/mol  (addition)
→ O=COC1(O)C=CC(=O)O1: barrier 51.3 ± 0.4 kcal/mol
→ O=COC(=O)/C=C\C(=O)O: barrier 59.1 ± 0.4 kcal/mol
→ O=C(O)/C=C\C(=O)C(=O)O: barrier 71.3 ± 0.4 kcal/mol


CC1(C)CC1C(=N)N
→ CC1(C)CC1C#N.N: barrier 68.8 ± 0.6 kcal/mol  (loss of ammonia)
→ CC(C)(C)C1NC1=N: barrier 74.0 ± 0.6 kcal/mol
→ CC1(C)C/C1=C(\[NH-])[NH3+]: barrier 78.5 ± 0.6 kcal/mol  ([1,3] hydrogen shift)
→ CC(C)CC1NC1=N: barrier 78.5 ± 0.6 kcal/mol
→ CC1(C)CC1.N#CN: barrier 103.2 ± 0.6 kcal/mol


C=C(C)C1(S)CCCO1
→ C=C(C)C(=S)CCCO: barrier 35.6 ± 0.6 kcal/mol
→ C/C(CS)=C1/CCCO1: barrier 44.4 ± 2.1 kcal/mol  ([1,3] shift of a group)
→ C=C(C)C1=CCCO1.S: barrier 45.8 ± 0.6 kcal/mol  (loss of hydrogen sulfide)
→ CC1(C)[C@H]2CO[C@]1(S)C2: barrier 100.7 ± 0.7 kcal/mol


S=C[C@H]1C[C@H]2O[C@@H]12
→ C=CO/C=C\C=S: barrier 41.8 ± 2.1 kcal/mol
→ O=C[C@H]1C[C@@H]1C=S: barrier 47.4 ± 0.5 kcal/mol
→ S=CC1C[C]OC1: barrier 62.9 ± 0.5 kcal/mol
→ O[C@@H]1C=C[C@@H]1C=S: barrier 66.8 ± 0.6 kcal/mol


C=CO.O=C1C=CC(=O)O1
→ O=CCC1CC(=O)OC1=O: barrier 22.6 ± 0.4 kcal/mol  (addition)
→ C=COC1(O)C=CC(=O)O1: barrier 40.1 ± 0.4 kcal/mol  (addition)
→ O=C1OC(=O)[C@H]2C[C@H](O)[C@@H]12: barrier 45.2 ± 2.0 kcal/mol  ([2+2] cycloaddition)
→ O=C1C=CC(=O)C(O)CO1: barrier 49.3 ± 0.4 kcal/mol
→ O=C1OC2=C[C@H]1C[C@H](O)O2: barrier 54.0 ± 0.4 kcal/mol  ([4+2] cycloaddition)
→ O=C1OC2=C[C@H]1C[C@@H](O)O2: barrier 56.7 ± 0.4 kcal/mol  ([4+2] cycloaddition)
→ O=C1OC2=C[C@H]1[C@@H](O)CO2: barrier 66.4 ± 0.6 kcal/mol  ([4+2] cycloaddition)


NN.O=C1C=C(CO)C(=O)O1
→ NNC(=O)/C=C(/CO)C(=O)O: barrier 23.2 ± 0.8 kcal/mol
→ NNC1C(=O)OC(O)=C1CO: barrier 70.4 ± 0.8 kcal/mol  (addition)


C#[N+][O-].O=C1C=C(CCO)C(=O)O1
→ O=C1OC(=O)[C@]2(CCO)ON=C[C@H]12: barrier 11.7 ± 0.9 kcal/mol  ([3+2] cycloaddition)
→ O=C1C=C(CCO/C=N\O)C(=O)O1: barrier 29.3 ± 0.9 kcal/mol  (addition)
→ C#N.O=C1C=C(CCO)C2(OO2)O1: barrier 59.1 ± 0.9 kcal/mol